[1,5] hydrogen shift, calculated (electronic energies, gas phase; ±2 kJ/mol)

(barrier, reaction energy; kJ/mol)
CC=C=C(C)/C=C\O | C/C=C/C(C)=C\C=O | 82 | -84
C=C(/C(C)=C\C)[C@H]1C[C@@H]1C | C=C/C(C)=C(\C)[C@H]1C[C@@H]1C | 162 | 0
N=C(Cl)/C(F)=N\CN | N/C=N\C(F)=C(/N)Cl | 187 | -32
C=C=C(C)/C(N)=C/CC | C#C/C(C)=C(/N)CCC | 204 | 0